Computed activation energies (gas phase, electronic energies)

Start: C/C=N/C(C)(C)ON(C)S
1. C/C=N/C(C)(C)O.CN=S; Ea = 38 ± 1 kcal/mol

---

Start: C=C(CC(F)F)C1(C)CCN1
1. C=C.C=C(CC(F)F)C(C)=N; Ea = 52 ± 2 kcal/mol
2. C=C(C)C(=C)CC(F)F.C=N; Ea = 63 ± 2 kcal/mol
3. C=CC(C)(N)C(=C)CC(F)F; Ea = 76 ± 2 kcal/mol

---

Start: CC/C(CO)=C(\C)NCO
1. C=O.CC/C(CO)=C(\C)N; Ea = 44 ± 1 kcal/mol

---

Start: C/C=C(/N=S)C(C)(O)S
1. C/C=C(/N=S)C(C)=S.O; Ea = 35 ± 2 kcal/mol
2. C/C=C(/N=S)C(C)=O.S; Ea = 42 ± 2 kcal/mol
3. C=C/C(N=S)=C(/C)O.S; Ea = 42 ± 2 kcal/mol
4. C/C=C1/NSOC1(C)S; Ea = 49 ± 2 kcal/mol

---

Start: C/C=C(/CBr)N(C)SCCS
1. CC/C(CBr)=N\C.S=CCS; Ea = 46 ± 1 kcal/mol
2. C=C/C(CBr)=N/C.SCCS; Ea = 50 ± 2 kcal/mol
3. C[C@@H]1SCCSN(C)[C@@H]1CBr; Ea = 63 ± 2 kcal/mol
4. CC[C@@]1(CBr)[C@H](S)CSN1C; Ea = 76 ± 1 kcal/mol
5. C/C=C(/CBr)N(C)SC.C=S; Ea = 82 ± 1 kcal/mol

---

Start: CN1NCCC1(C)C=N
1. C=NNCC/C(C)=C/N; Ea = 46 ± 1 kcal/mol
2. C=NC(C)(C=N)CCN; Ea = 72 ± 1 kcal/mol
3. CN1N2CC[C@@]1(C)[C@@H]2N; Ea = 82 ± 1 kcal/mol